Loss of isocyanic acid, calculated (electronic energies, gas phase; closed-shell steps only; ±0.03 eV)

(barrier; eV)
C=CNC(C=C)C(N)=O | C=CCNC=C.N=C=O | 4.32
CCCCC(C)N=C=O | C/C=C/CCC.N=C=O | 2.92
N=C(O)C(O)SC=O | N=C=O.O=CSCO | 3.97
CCCCC(C)N=C=O | C=CCCCC.N=C=O | 2.97
C=CC(N/C=C/c1ccccc1)C(N)=O | C/C=C/N/C=C/c1ccccc1.N=C=O | 2.48
C[C@@H]1CCO[C@@]1(O)SC(N)=O | C[C@@H]1CCO[C@@]1(O)S.N=C=O | 2.30